Lowest calculated barriers found (electronic energies, gas phase; closed-shell steps only; machine-learned potential)

Start: C/N=C(\Cl)[C@@]1(C)[C@H]2CNN[C@H]21
1. CN/C(Cl)=C(\C)C1C=CNN1; Ea = 228 ± 3 kJ/mol; ΔE 11 ± 3 kJ/mol
2. C/N=C(\Cl)[C@H](C)[C@@H]1C=NNC1; Ea = 319 ± 9 kJ/mol; ΔE -85 ± 3 kJ/mol